Partners for O=C(Cl)CB(O)O: lowest calculated barriers found (gas phase, electronic energies; relative to separate molecules; products apart, ions in contact; closed-shell steps only; ±3 kJ/mol)

| partner | products | barrier (kJ/mol) | reaction energy (kJ/mol) |
|---|---|---|---|
| methanethiol | CSC(=O)CB(O)O.Cl | 111 | -9 |
| trimethylamine | C[NH+](C)CC(=O)CB(O)O.[Cl-] | 263 | -56 |
| formic acid | C=C(O)Cl.O=COB(O)O | 98 | -5 |
| nitrone | CN(O)COB(O)CC(=O)Cl | 77 | -42 |
| hydrogen chloride | O=C(Cl)C[B-](O)([OH2+])Cl | 116 | 14 |
| methylamine | CNC(=O)CB(O)O.Cl | 48 | -62 |
| ethanol | CCOC(O)(Cl)CB(O)O | 166 | -31 |
| hydrogen bromide | Cl.O=C(Br)CB(O)O | 96 | 14 |
| trimethylphosphine | C[P+](C)(C)C(=O)CB(O)O.[Cl-] | 51 | -21 |
| cyclopentadiene | O=C(CB(O)O)[C@@H]1C=C[C@H](Cl)C1 | 160 | -54 |